Calculated reactions, lowest barriers found (electronic energies, gas phase; relative to separate molecules; closed-shell steps only; from a machine-learned potential, ±0.8 kcal/mol)

**C#C/C(C)=C\N.OCONCF**

| product | barrier (kcal/mol) | reaction energy (kcal/mol) | kind |
|---|---|---|---|
| C#C[C@H](C)[C@H](N)N(CF)OCO | 54 | -9 | addition |